Calculated barriers (gas phase, electronic energies; relative to separate molecules; closed-shell steps only; from a machine-learned potential)

[C:1]([CH3:2])(=[NH2+:3])[CH2:4][Cl:5]>>[C:1](#[NH+:3])[CH2:4][CH3:2].[ClH:5]
broken C1-C2, N3-H6, C4-Cl5; formed C2-C4, Cl5-H6
barrier 81.3 ± 0.3 kcal/mol

CC(=[NH2+:1])[CH2:2]Cl>>C/C([NH3+:1])=[CH:2]\Cl
broken C2-H3; formed N1-H3
barrier 82.0 ± 0.4 kcal/mol

ClC[C:1]([CH3:2])=[NH2+:3]>>ClC[C:1]#[NH+:3].[CH4:2]
broken C1-C2, N3-H4; formed C2-H4
barrier 95.1 ± 0.4 kcal/mol

C[C:1](=[NH2+:2])[CH2:3]Cl>>C[C:1]#[NH+:2].Cl[CH3:3]
broken C1-C3, N2-H4; formed C3-H4
barrier 102.3 ± 0.3 kcal/mol

* * *

C(CC[NH2:2])=[NH2+:1]>>C(CC[NH3+:2])=[NH:1]
broken N1-H3; formed N2-H3
barrier 2.4 ± 0.3 kcal/mol

N[CH2:2][CH2:1]C=[NH2+]>>NC=[CH2:1].[NH2+]=[CH2:2]
broken C1-C2
barrier 27.9 ± 0.3 kcal/mol

[NH2+]=C[CH2:1]C[NH2:2]>>N/C=[CH:1]/C[NH3+:2]
broken C1-H3; formed N2-H3
barrier 38.2 ± 0.4 kcal/mol

[NH2+]=[CH:1][CH2:2]C[NH2:3]>>N[CH2:1][CH:2]1C[NH2+:3]1
broken C2-H4; formed C1-H4, C2-N3
barrier 52.5 ± 0.4 kcal/mol

* * *

CC(C)[C:1](=[NH2+])C[C:2](=O)[OH:3]>>CC(C)[C:1](N)(C[C:2]#[O+])[OH:3]
broken C2-O3; formed C1-O3
barrier 48.7 ± 0.6 kcal/mol

CC(C)C([CH2:1][C:3](=O)[OH:4])=[NH2+:2]>>CC(C)C(=[CH2:1])[NH3+:2].O=[C:3]=[O:4]
broken C1-C3, O4-H5; formed N2-H5
barrier 51.2 ± 0.6 kcal/mol

CC(C)C(CC(O)=[O:2])=[NH2+:1]>>CC(C)C(CC(=[OH+])[OH:2])=[NH:1]
broken N1-H3; formed O2-H3
barrier 54.1 ± 0.6 kcal/mol

CC(C)C(=[NH2+])[CH2:1][C:2](=O)[OH:3]>>CC(C)/C(N)=[CH:1]/[C:2]#[O+].[OH2:3]
broken C1-H4, C2-O3; formed O3-H4
barrier 66.2 ± 0.6 kcal/mol

CC(C)C(=[NH2+])[CH2:1][C:2](=O)[OH:3]>>CC(C)C(=[NH2+])[CH3:1].O=[C:2]=[O:3]
broken C1-C2, O3-H4; formed C1-H4
barrier 68.0 ± 0.6 kcal/mol

CC(C)C(C[C:2](=O)[OH:3])=[NH2+:1]>>CC(C)C(C[C:2]#[O+])=[NH:1].[OH2:3]
broken N1-H4, C2-O3; formed O3-H4
barrier 70.3 ± 0.6 kcal/mol

* * *

SC1N[CH:4]=[CH:3]1.S[C:2]#CN=[S:1]>>S[C@@H]1N[C@@H:4]2[C:2](S)=C=N[S:1][C@H:3]12
formed S1-C3, C2-C4
barrier 1.4 ± 2.1 kcal/mol

C1=CC([SH:2])N1.S=NC#[C:1]S>>[S-]N=C=[C:1](S)[SH+:2]C1C=CN1
formed C1-S2
barrier 10.9 ± 2.1 kcal/mol

* * *

C=[C:1]=C(F)NC(C)=[C:2]=N>>C=[C:1]1C(F)=[NH+][C-](C)[C:2]1=N
formed C1-C2
barrier 10.6 ± 0.7 kcal/mol

C=[C:1]=[C:2](F)N[C:3](C)=C=[NH:4]>>C=[CH:1][C@@:2]1(F)N[C@@:3]1(C)C#[N:4]
broken N4-H5; formed C1-H5, C2-C3
barrier 31.2 ± 0.7 kcal/mol

C=[C:1]=C(F)[NH:2][C:3](C)=C=[NH:4]>>C=[C:1](C(F)=[NH:2])[NH:4]C#[C:3]C
broken N2-C3; formed C1-N4
barrier 32.8 ± 0.6 kcal/mol

C=[C:1]=C(F)[NH:2]C(C)=C=N>>C=[CH:1]/C(F)=[N:2]/C(C)=C=N
broken N2-H3; formed C1-H3
barrier 42.1 ± 0.6 kcal/mol

C=C=[C:1]([F:2])[NH:3]C(C)=C=N>>C=C=[C:1]=[N:3]C(C)=C=N.[FH:2]
broken C1-F2, N3-H4; formed F2-H4
barrier 48.4 ± 0.6 kcal/mol

* * *

CCCC(S)([NH2:1])[SH:2]>>CCCC(S)([NH3+:1])[S-:2]
broken S2-H3; formed N1-H3
barrier 29.9 ± 0.5 kcal/mol

CCC[C:1](N)([SH:2])[SH:3]>>CCC[C:1](N)=[S:2].[SH2:3]
broken C1-S3, S2-H4; formed S3-H4
barrier 35.6 ± 0.5 kcal/mol

CCC[C:1](S)([NH2:2])[SH:3]>>CCC[C:1](S)=[NH:2].[SH2:3]
broken C1-S3, N2-H4; formed S3-H4
barrier 38.8 ± 0.5 kcal/mol

CC[CH2:1][C:2](N)(S)[SH:3]>>CC[CH3:1].N[C:2](S)=[S:3]
broken C1-C2, S3-H4; formed C1-H4
barrier 76.2 ± 0.5 kcal/mol

* * *

CSCC[CH:1]=[O:2].OCO[NH:4]C#[CH:3]>>CSCC[CH:1]([OH:2])[CH:3]=C=[N:4]OCO
broken N4-H5; formed C1-C3, O2-H5
barrier 18.5 ± 0.8 kcal/mol

C#CNOC[OH:3].CSCC[CH:1]=[O:2]>>C#CNOC[O:3][CH:1](CCSC)[OH:2]
broken O3-H4; formed C1-O3, O2-H4
barrier 39.8 ± 0.8 kcal/mol

CSC[CH2:1]C=[O:2].OCON[C:4]#[CH:3]>>CSC/[CH:1]=C/[O:2]/[CH:3]=[CH:4]/NOCO
broken C1-H5; formed O2-C3, H5-C4
barrier 41.9 ± 0.8 kcal/mol

C#CNOC[OH:3].CSC[CH2:1][CH:2]=O>>C#CNOC[O:3][CH:2]=O.CSC[CH3:1]
broken C1-C2, O3-H4; formed C1-H4, C2-O3
barrier 76.8 ± 0.8 kcal/mol

* * *

C=C[C@H:1]1[NH:2][C@@H:3](C[SiH3])[O:4]1>>C=C[CH:1]=[NH:2].[SiH3]C[CH:3]=[O:4]
broken C1-O4, N2-C3
barrier 35.5 ± 0.6 kcal/mol

* * *

C=C1CCC(C)C/C1=[C:1](\[OH:2])[F:3]>>C=C1CCC(C)CC1=[C:1]=[O:2].[FH:3]
broken C1-F3, O2-H4; formed F3-H4
barrier 48.1 ± 0.8 kcal/mol

C=C1C[CH2:1][CH:2](C)[CH2:3]/C1=[C:4](\O)F>>C=C(C/[CH:1]=[CH:2]/C)C(=[CH2:3])[CH:4](O)F
broken C1-H5, C2-C3; formed C4-H5
barrier 73.7 ± 0.8 kcal/mol

C=C1CC[CH:1](C)[CH2:2]/C1=C(/F)[OH:3]>>C=C(CC[CH2:1]C)C(C(F)=[O:3])=[CH2:2]
broken C1-C2, O3-H4; formed C1-H4
barrier 75.9 ± 0.8 kcal/mol

O/C(F)=C1\CC([CH3:3])CC[C:2]1=[CH2:1]>>O/C(F)=C1\C[C@@H]2CC[C@@:2]1([CH3:1])[CH2:3]2
broken C3-H4; formed C1-H4, C2-C3
barrier 77.5 ± 2.2 kcal/mol

* * *

CO[C:1]#C[NH:2]N.O1[C@H]2P[C@@]12[C:4]#[CH:3]>>CO[C:1](=C=[N:2]N)[C:4]([C@]12O[C@H]1P2)=[CH2:3]
broken N2-H5; formed C1-C4, H5-C3
barrier 19.6 ± 0.8 kcal/mol

* * *

[NH2+]=C([CH3:1])[c:2]1ccc(F)cc1>>NC(=[CH2:1])[CH:2]1C=C[C+](F)C=C1
broken C1-H3; formed C2-H3
barrier 74.4 ± 0.8 kcal/mol

[NH2+]=C(c1ccc(F)c[cH:2]1)[CH3:1]>>NC(C1=C[CH+]C(F)=C[CH2:2]1)=[CH2:1]
broken C1-H3; formed C2-H3
barrier 85.6 ± 0.8 kcal/mol

CC(=[NH2+:1])[c:2]1ccc(F)cc1>>CC(=[NH:1])[CH:2]1C=C[C+](F)C=C1
broken N1-H3; formed C2-H3
barrier 94.0 ± 0.7 kcal/mol

Fc1ccc([C:1]([CH3:2])=[NH2+:3])cc1>>Fc1ccc([C:1]#[NH+:3])cc1.[CH4:2]
broken C1-C2, N3-H4; formed C2-H4
barrier 95.5 ± 0.7 kcal/mol

* * *

C=NCC(=C=S)[C:1](CC)([OH:2])[SH:3]>>C=NCC(=C=S)[C:1](CC)=[S:3].[OH2:2]
broken C1-O2, S3-H4; formed O2-H4
barrier 33.3 ± 0.8 kcal/mol

C=NCC(=C=S)[C:1](CC)([OH:2])[SH:3]>>C=NCC(=C=S)[C:1](CC)=[O:2].[SH2:3]
broken C1-S3, O2-H4; formed S3-H4
barrier 41.0 ± 0.8 kcal/mol

C=NC[C:1](=C=[S:2])[C:3](S)(CC)[OH:4]>>C=NC[C:1]#C[SH:2].CC[C:3](S)=[O:4]
broken C1-C3, O4-H5; formed S2-H5
barrier 43.0 ± 0.8 kcal/mol

C=NC[C:1](=C=S)[C:2](O)(CC)[SH:3]>>C=NC[CH:1]=C=S.CC[C:2](O)=[S:3]
broken C1-C2, S3-H4; formed C1-H4
barrier 45.3 ± 0.8 kcal/mol

C=NC[C:1](C(O)(CC)[SH:3])=[C:2]=S>>C=NC[C@H:1]1[C@@](O)(CC)[S:3][C:2]1=S
broken S3-H4; formed C1-H4, C2-S3
barrier 51.6 ± 0.8 kcal/mol